Calculated reaction energies (gas phase, electronic energies; products apart; closed-shell steps only; ±2 kJ/mol)

# O=C(O)C(=O)c1ccoc1

| product | reaction energy (kJ/mol) | kind |
|---|---|---|
| O=C1OC2CC(=CO2)C1=O | 209 |  |
| O=C1C2=C[C@H]3O[C@@H]2[C@]1(O)O3 | 317 |  |

# O/C=N\BC(O)Cl

| product | reaction energy (kJ/mol) | kind |
|---|---|---|
| Cl.O=CB/N=C/O | 102 | loss of hydrogen chloride |

# O=CC#CC(S)CS

| product | reaction energy (kJ/mol) | kind |
|---|---|---|
| C=S.O=CC=C=CS | 93 |  |
| O=CC1SCC2[SH+][C-]12 | 82 |  |
| O=C/C=C1\SCC1S | -104 |  |
| O=C/C=C1/SC1CS | -70 |  |
| O=C=C=C=CCS.S | 94 | loss of hydrogen sulfide |